Calculated reactions, lowest barriers found (gas phase, electronic energies; reactants and products apart; closed-shell steps only; machine-learned potential)

C/[NH+]=N/[SiH]([S-])CC(F)F

| product | barrier (kcal/mol) | reaction energy (kcal/mol) | kind |
|---|---|---|---|
| C/N=N/[SiH](S)CC(F)F | 2.6 ± 0.6 | -6.2 ± 0.6 | [1,4] hydrogen shift |
| CNN[Si](=S)CC(F)F | 20.3 ± 0.6 | -21.6 ± 0.6 | [1,2] hydrogen shift |
| CN/N=[Si](\S)CC(F)F | 39.6 ± 2.1 | 11.7 ± 0.6 | [1,2] hydrogen shift |

C[SiH]1CCOC=C1F

| product | barrier (kcal/mol) | reaction energy (kcal/mol) | kind |
|---|---|---|---|
| C/[SiH]=C(/F)C=O.C=C | 51.4 ± 0.6 | 52.8 ± 0.6 | retro-[4+2] cycloaddition |
| C/[SiH]=C(\F)C=O.C=C | 51.7 ± 0.6 | 52.8 ± 0.6 | retro-[4+2] cycloaddition |
| C[SiH](F)C1=COCC1 | 61.6 ± 0.6 | -52.3 ± 0.6 |  |
| C=C[Si@@H](C)[C@H](F)C=O | 67.8 ± 0.6 | 5.2 ± 0.6 |  |
| C=C[SiH](C)/C(F)=C\O | 73.3 ± 0.6 | 12.3 ± 0.6 |  |
| CC/[Si](C)=C(/F)C=O | 74.4 ± 2.1 | 17.6 ± 0.6 |  |
| C[Si]1=C=COCC1.F | 92.3 ± 0.6 | 57.8 ± 0.6 | loss of hydrogen fluoride |

C#CN(C)N=C.C=C=NC(F)F

| product | barrier (kcal/mol) | reaction energy (kcal/mol) | kind |
|---|---|---|---|
| C=NN(C)C(=C)C=C=NC(F)F | 74.8 ± 0.8 | -43.0 ± 0.8 | addition |

C=NCC(C)(C)C(CC)OC

| product | barrier (kcal/mol) | reaction energy (kcal/mol) | kind |
|---|---|---|---|
| C=C(C)C(CC)OC.C=NC | 57.2 ± 0.8 | 21.7 ± 0.8 |  |
| C=NCC(C)(C)/C=C/C.CO | 67.8 ± 0.8 | 14.7 ± 0.8 | loss of methanol |
| C/C=C/OC.C=NCC(C)C | 113.4 ± 0.8 | 19.9 ± 0.8 |  |
| C=C.C=NCC(C)(C)COC | 115.3 ± 0.8 | 24.3 ± 0.8 | loss of ethylene |

CCSC(CC)C(C)C

| product | barrier (kcal/mol) | reaction energy (kcal/mol) | kind |
|---|---|---|---|
| C/C=C\C(C)C.CCS | 70.2 ± 0.7 | 22.0 ± 0.6 |  |

BrC#CC1=CC1.C=CNC#CS

| product | barrier (kcal/mol) | reaction energy (kcal/mol) | kind |
|---|---|---|---|
| C=CNC(=C=S)C1(C#CBr)CC1 | 6.3 ± 0.8 | -60.1 ± 0.8 | addition |
| SC#C/N=C/CC1(C#CBr)CC1 | 18.7 ± 0.8 | -52.0 ± 0.8 | addition |
| C=CNc1[c-][sH+]c(C2=CC2)c1Br | 19.9 ± 0.9 | -25.0 ± 0.8 | [3+2] cycloaddition |

CCC(N)=C=CF

| product | barrier (kcal/mol) | reaction energy (kcal/mol) | kind |
|---|---|---|---|
| C#CC(=N)CC.F | 31.7 ± 0.5 | 7.7 ± 0.5 | loss of hydrogen fluoride |
| CCC(=N)/C=C\F | 46.3 ± 0.5 | -17.9 ± 0.5 | [1,3] hydrogen shift |
| C#CC(N)(F)CC | 47.8 ± 0.5 | -3.9 ± 0.5 | [1,3] shift of a group |
| C#C/C(N)=C/C.F | 48.4 ± 0.5 | 9.5 ± 0.5 | loss of hydrogen fluoride |
| C#C/C(N)=C\C.F | 49.9 ± 0.5 | 9.4 ± 0.5 | loss of hydrogen fluoride |
| C=C.NC#CCF | 60.0 ± 0.5 | 31.6 ± 0.5 | loss of ethylene |

COC1(C)CCN1O

| product | barrier (kcal/mol) | reaction energy (kcal/mol) | kind |
|---|---|---|---|
| COC1(C)CC=N1.O | 67.4 ± 0.6 | -17.3 ± 0.6 | loss of water |
| COC(C)(O)N1CC1 | 68.8 ± 2.1 | -25.4 ± 0.6 |  |
| CCC(C)(N=O)OC | 95.4 ± 0.6 | 1.9 ± 0.6 |  |
| COC1(C)CC[NH+]1[O-] | 96.4 ± 0.6 | 19.1 ± 0.6 | [1,2] hydrogen shift |